Substituent effects on [R]C=CCCl with phosphaethene (addition), computed (gas phase, no zero-point energy; relative to separate molecules; lowest routes found; machine-learned potential, ±0.7 kcal/mol)

R = aminomethyl: C=P.NC/C=C/CCl → C=PC(CCl)CCN

barrier, reaction energy (kcal/mol)
R = acetamido, 27, -24
R = phenyl, 27, -25
R = aminomethyl, 27, -27
R = dihydroxyboryl, 27, -25
R = H, 31, -29
R = phenoxy, 31, -26
R = carboxymethyl, 33, -27